Calculated relative energies of isomers, kJ/mol (gas phase, no zero-point energy; best shapes found; from a machine-learned potential)

CSC(=O)C/[NH+]=C(/C)O < CSC(=O)C[NH2+]C(C)=O < C/[S+]=C(/CN)OC(C)=O < C=C(O)[NH2+]CC(=O)SC < CSC(=O)OC1(C)C[NH2+]1 < CC(=O)[S+](C)C(=O)CN < C=C1[NH2+]CC(O)(SC)O1
0, 66 ± 3, 112 ± 3, 113 ± 3, 124 ± 3, 140 ± 3, 161 ± 3

CC(=O)SCS < CC(=S)OCS < CC1(S)OCS1
0, 49 ± 2, 115 ± 2

C1C[C@H]2OCC[C@H]2O1 < C1C[C@H]2C[C@H](CO2)O1 < C=CCC(=O)CCO < OCCC1C=CCO1
0, 8 ± 1, 22 ± 1, 46 ± 1

CC(=O)N1NNN=[N+]1[S-] < C/C(=N/NS#N)ON=N < Cc1n[nH][nH]n(N=S)o1
0, 46 ± 3, 107 ± 3

OC[SiH](Br)C1=CCCC1 < OC(Br)[SiH2]C1=CCCC1 < O=C[SiH2]C1(Br)CCCC1
0, 136 ± 3, 139 ± 3

CC(=[OH+])CC#N < N#CCCC=[OH+] < [NH+]#CCC1CO1 < N#CCC1C[OH+]1 < OC1CC#[N+]C1 < N#CC[CH+]CO
0, 28 ± 2, 104 ± 2, 122 ± 2, 187 ± 2, 191 ± 2

O=CC(S)[SiH2]O < O/C=C/O[SiH2]S < O=CC(O)[SiH2]S < O/C=C(/O)[SiH2]S
0, 24 ± 2, 79 ± 2, 113 ± 2

CC1C(=S)CNN1C < CCN1CC(=S)CN1 < C[C@H]1N2C[C@@]1(S)CN2
0, 9 ± 2, 67 ± 2

O=C(O)CC=[OH+] < OC(=[OH+])C1CO1 < OC1COC1=[OH+] < O=C(O)C1C[OH+]1 < OCC1OC1=[OH+] ≈ O=C([OH2+])C1CO1
0, 74 ± 1, 78 ± 1, 96 ± 1, 163 ± 1, 163 ± 1

C/C=C(/CC)C(=O)NC < CC[C@H]1C(=O)N(C)[C@@H]1C < CC/C(=C\NC)C(C)=O < CCC(=C=O)C(C)NC
0, 6 ± 3, 35 ± 3, 106 ± 3